Calculated reaction path (gas phase, electronic energies; from a machine-learned potential, ±1.4 kcal/mol)

C[Si](C)(C)N1C=CCC1 → C[Si](C)(C)/N=C/C1CC1 ([1,3] shift of a group)

Reactant (Å):
C -1.2 1.3 -0.2
N -0.6 -0.0 -0.3
C -1.6 -1.0 -0.2
C -2.8 -0.4 -0.4
C -2.7 1.1 -0.6
Si 1.1 -0.3 0.1
C 1.5 -2.1 -0.2
C 1.4 0.0 1.9
C 2.2 0.8 -0.9
H -0.7 2.0 -0.9
H -1.2 1.7 0.8
H -1.4 -2.0 -0.1
H -3.8 -1.0 -0.4
H -2.8 1.3 -1.7
H -3.4 1.7 -0.1
H 2.5 -2.3 -0.1
H 1.2 -2.3 -1.3
H 0.9 -2.8 0.4
H 2.4 -0.1 2.2
H 1.1 1.1 2.2
H 0.8 -0.6 2.6
H 3.2 0.6 -0.7
H 2.0 0.7 -2.0
H 1.9 1.9 -0.7

Transition state (Å), 69 kcal/mol above it:
C -2.0 2.0 -0.0
N -0.4 0.1 0.2
C -1.5 -0.6 0.0
C -2.7 -0.1 -0.3
C -2.8 1.2 -1.0
Si 1.2 -0.5 0.2
C 1.4 -2.2 -0.3
C 1.9 -0.3 2.0
C 2.2 0.7 -0.9
H -1.1 2.4 -0.3
H -2.4 2.1 1.0
H -1.4 -1.7 0.0
H -3.6 -0.7 -0.1
H -2.5 1.2 -2.0
H -3.9 1.5 -1.0
H 2.5 -2.5 -0.3
H 1.1 -2.4 -1.4
H 0.9 -2.9 0.3
H 2.9 -0.5 2.0
H 1.8 0.8 2.3
H 1.3 -0.9 2.6
H 3.2 0.4 -0.9
H 1.8 0.6 -2.0
H 2.1 1.7 -0.6

Product (Å), at +15 kcal/mol:
C -2.8 1.4 0.8
N -0.2 0.2 0.0
C -1.3 -0.5 -0.0
C -2.6 0.1 0.1
C -2.8 1.5 -0.6
Si 1.4 -0.4 -0.1
C 1.4 -2.3 -0.3
C 2.2 0.0 1.5
C 2.2 0.4 -1.5
H -1.9 1.8 1.3
H -3.7 1.6 1.4
H -1.3 -1.6 -0.1
H -3.5 -0.5 0.1
H -2.0 1.9 -1.1
H -3.8 1.6 -1.1
H 2.4 -2.7 -0.3
H 0.9 -2.6 -1.2
H 0.9 -2.8 0.5
H 3.3 -0.3 1.5
H 2.2 1.1 1.7
H 1.7 -0.5 2.4
H 3.3 0.1 -1.6
H 1.7 0.2 -2.4
H 2.2 1.5 -1.4

Bond lengths, start to saddle to product (Å; atoms in order): C1–N2 1.48, 2.54, 2.95; C1–C4 2.36, 2.27, 1.51